Calculated reactions, lowest barriers found (gas phase, electronic energies; products apart; closed-shell steps only)

**CPC(C)CON**

| product | barrier (eV) | reaction energy (eV) |
|---|---|---|
| CPC(C)C=O.N | 2.84 ± 0.09 | -1.52 ± 0.02 |
| C=CC.CPON | 2.90 ± 0.02 | 0.48 ± 0.02 |
| C.C/P=C/CON | 3.90 ± 0.09 | 0.90 ± 0.02 |
| C.C/P=C\CON | 3.97 ± 0.09 | 0.95 ± 0.02 |